Calculated relative energies of isomers, kcal/mol (electronic energies, gas phase; best shapes found; ±0.6 kcal/mol)

isomer,energy
C/C=C(/C#N)C(O)Br,0.0
C/C=C(\C=O)C(=N)Br,7.3
CC[C@]1(C#N)O[C@H]1Br,17.2

---

isomer,energy
N=C1NCC(=O)C1N,0.0
N#C/C(N)=C(/O)CN,7.2
N#CC(N)C(=O)CN,9.8

---

isomer,energy
O=C(CP)C1=NOC(O)O1,0.0
O=CO/C(=N/O)C(=O)CP,6.8
O=NC1OCOPCC1=O,16.9
O=COC(N=O)C(=O)CP,21.9
O=N[C@H]1O[C@H](O)O/C1=C\P,30.3

---

isomer,energy
CC(=C=S)CN,0.0
CSC#CCN,14.8
CS/C=C1\CN1,22.7
CS[C]/C=C\N,25.0

---

isomer,energy
CCOC(C=O)(CC)CN,0.0
CCO[C@]1(CC)CN[C@H]1O,7.4
CCO[C@]1(CC)CN[C@@H]1O,9.0

---

isomer,energy
C=C(N)C(S)COCC,0.0
CCOC[C@H]1SC[C@H]1N,2.5
CCOCC(C=N)SC,2.9
CCOCCSCC=N,3.0
CCOC[C@H]1S[CH-][C@H]1[NH3+],68.6

---

isomer,energy
CCC(Br)(C=N)/C=C/C=O,0.0
CCC(Br)(C=N)/C=C\C=O,4.5
CCC(Br)(C=N)C=C=CO,24.5

---

isomer,energy
CC(C)(C)C#N,0.0
CC1=NC1(C)C,36.2
CC1(C)CC1=N,39.2

---

isomer,energy
C/C(C=S)=C\CBr,0.0
CC1=CSC1CBr,3.2
C=CC(C)(Br)C=S,6.7

---

isomer,energy
CNBN(C=O)COC,0.0
COCN1BNCC1O,2.3
COCNBNCC=O,9.8
C=[N+]1[BH-](OC)NCC1O,15.4
COCN1B[NH2+]C[C-]1O,79.0